Easiest reactions found, calculated (gas phase, no zero-point energy; reactants and products apart; closed-shell steps only; from a machine-learned potential, ±0.5 kcal/mol)

Start: C=C/N=N/C.FC1=CCNC1

| product | barrier (kcal/mol) | reaction energy (kcal/mol) |
|---|---|---|
| C=CN(NC)C1CNC=C1F | 30 | -10 |

Start: OC1=C(O)CCCC1

| product | barrier (kcal/mol) | reaction energy (kcal/mol) |
|---|---|---|
| O=C1CCCCC1O | 60 | -9 |
| O=C1CCCC=C1O.[H][H] | 91 | +18 |
| O.OC1=C=CCCC1 | 97 | +54 |
| CCCCC(O)=C=O | 100 | +28 |

Start: C/C(OC#N)=C(\O)SO

| product | barrier (kcal/mol) | reaction energy (kcal/mol) |
|---|---|---|
| CC(=C=O)OC#N.OS | 48 | +33 |
| CC1(C(=O)SO)OC1=N | 57 | -9 |